Computed reactions, easiest found (gas phase, no zero-point energy; products apart; closed-shell steps only; machine-learned potential)

C[C@H]1S[C@@]2(CF)C(=O)CC[C@@H]12
1. C[C@@H](S)[C@@H]1CCC(=O)/C1=C/F; energy change 3 ± 1 kcal/mol; activation energy 54 ± 2 kcal/mol

C#CN(C)SC
1. C=C=NC.C=S; energy change 1 ± 1 kcal/mol; activation energy 34 ± 1 kcal/mol
2. C#CNC.C=S; energy change 17 ± 1 kcal/mol; activation energy 59 ± 1 kcal/mol

CC(C)C(F)=C=C=CF
1. C[C@H]1C[C@@]1(F)C#CCF; energy change 0 ± 1 kcal/mol; activation energy 74 ± 1 kcal/mol
2. CC(C)C#CC#CF.F; energy change 26 ± 1 kcal/mol; activation energy 82 ± 1 kcal/mol  (loss of hydrogen fluoride)